Calculated reactions, lowest barriers found (electronic energies, gas phase; relative to the pair in contact; products in contact; closed-shell steps only; from a machine-learned potential)

reaction, barrier, reaction energy (kcal/mol)
COCOC(C)=O.C[O-] >> C=C([O-])OCOC.CO  2.8 ± 0.4  -10.5 ± 0.4
COCOC(C)=O.C[O-] >> C=O.CC(=O)[O-].COC  20.1 ± 0.4  -22.9 ± 0.4
COCS(C)=O.[Cl-] >> CCl.CS(=O)C[O-]  42.0 ± 0.5  +33.5 ± 0.5
COCS(C)=O.[Cl-] >> COCCl.CS[O-]  42.8 ± 0.5  +30.3 ± 0.5
COCS(C)=O.[Cl-] >> CCl.COCS[O-]  65.9 ± 0.5  +31.5 ± 0.5
COCS(C)=O.[Cl-] >> COCSC.[O-]Cl  80.1 ± 0.5  +58.0 ± 0.5
COCS(C)=O.[Cl-] >> CS(=O)CCO.[Cl-]  82.7 ± 0.5  -16.2 ± 0.5
COCS(C)=O.[Cl-] >> CS(=O)CCl.C[O-]  82.9 ± 0.5  +42.5 ± 0.5
COCP(C)C.O=N[O-] >> COCP(C)CN([O-])O  59.6 ± 0.6  +31.7 ± 0.6
COCP(C)C.O=N[O-] >> CON=O.CP(C)C[O-]  76.1 ± 0.6  +28.8 ± 0.6
COCP(C)C.O=N[O-] >> COC[P-]C.C[N+](=O)[O-]  81.1 ± 0.6  +41.5 ± 0.6
COCc1ccc(C#N)cc1.[Br-] >> CBr.N#Cc1ccc(C[O-])cc1  78.7 ± 0.8  +40.3 ± 0.8
C=[O+]C.COCF >> C=O.C[O+](C)CF  50.9 ± 0.5  +0.2 ± 0.5
C=[O+]C.COCF >> C=O.C=[O+]C.CF  52.9 ± 0.5  +8.3 ± 0.5
COCCl.[Br-] >> COCBr.[Cl-]  13.3 ± 0.4  +5.9 ± 0.5
COCCl.[Br-] >> C[O-].ClCBr  64.0 ± 0.4  +57.9 ± 0.4
COCCl.[Br-] >> C=O.CBr.[Cl-]  65.8 ± 0.3  +11.1 ± 0.4